Lowest calculated barriers found (electronic energies, gas phase; products apart; closed-shell steps only)

Reactions of C#CC(C)CSC=O
  C#CC(=C)C.OC=S   energy change 24 ± 1 kcal/mol, barrier 54 ± 1 kcal/mol
  CC1=C=CC(O)SC1   energy change 16 ± 1 kcal/mol, barrier 57 ± 1 kcal/mol
  CC1=C=COCSC1   energy change 17 ± 1 kcal/mol, barrier 65 ± 1 kcal/mol
  C#CC(=C)C.O=CS   energy change 23 ± 1 kcal/mol, barrier 73 ± 1 kcal/mol
  C=C1C(=O)SCC1C   energy change -39 ± 1 kcal/mol, barrier 77 ± 1 kcal/mol

Reactions of CC1CCSC(=O)N1
  CC1CCSC(O)=N1   energy change 11 ± 1 kcal/mol, barrier 44 ± 1 kcal/mol
  CC(CCS)N=C=O   energy change 15 ± 1 kcal/mol, barrier 64 ± 1 kcal/mol
  C=CCCSC(=N)O   energy change 31 ± 1 kcal/mol, barrier 70 ± 1 kcal/mol
  C/C=C/CSC(=N)O   energy change 29 ± 1 kcal/mol, barrier 81 ± 1 kcal/mol
  CC(CC=S)NC=O   energy change 22 ± 1 kcal/mol, barrier 82 ± 1 kcal/mol
  CC(=N)CCSC=O   energy change 24 ± 1 kcal/mol, barrier 89 ± 1 kcal/mol
  C/C=N/C(=O)SCC   energy change 19 ± 1 kcal/mol, barrier 106 ± 1 kcal/mol

Reactions of CC[C@@H]1C[C@H](O)CC=C1N
  C=C.NC1=CCC(O)CC1   energy change 25 ± 1 kcal/mol, barrier 61 ± 1 kcal/mol
  CC[C@@H]1C[C@H](O)CCC1=N   energy change -3 ± 1 kcal/mol, barrier 65 ± 1 kcal/mol
  C=C[C@@H](N)[C@H](CC)CC=O   energy change 19 ± 1 kcal/mol, barrier 67 ± 1 kcal/mol
  CC[C@@H]1C[C@H](O)C[C-]=C1[NH3+]   energy change 69 ± 1 kcal/mol, barrier 74 ± 1 kcal/mol
  CCC1=C([NH3+])[CH-]CC(O)C1   energy change 65 ± 1 kcal/mol, barrier 81 ± 1 kcal/mol
  CCC(C)/C(N)=C\CC=O   energy change 11 ± 1 kcal/mol, barrier 90 ± 1 kcal/mol
  C/C=C(/N)C(CC)CC=O   energy change 12 ± 1 kcal/mol, barrier 91 ± 1 kcal/mol
  [NH3+][C-]1[C@@H]2CC[C@H]1C[C@@H](O)C2   energy change 58 ± 1 kcal/mol, barrier 93 ± 1 kcal/mol

Reactions of BO/C(O)=C(/C)CF
  BF.C=C(C)C(=O)O   energy change -18 ± 1 kcal/mol, barrier 6 ± 1 kcal/mol
  C=C(C)C(=[OH+])O[BH2-]F   energy change -34 ± 1 kcal/mol, barrier 6 ± 1 kcal/mol
  BOC(=O)C(=C)C.F   energy change -10 ± 1 kcal/mol, barrier 52 ± 1 kcal/mol

Reactions of COC(S)[SiH](C)C
  CO.C[SiH](C)C=S   energy change 18 ± 1 kcal/mol, barrier 39 ± 1 kcal/mol
  CO[Si](C)(C)CS   energy change -42 ± 1 kcal/mol, barrier 52 ± 1 kcal/mol
  COC[Si](C)(C)S   energy change -24 ± 1 kcal/mol, barrier 52 ± 1 kcal/mol
  CO[C@@H](C)[Si@H](C)S   energy change -13 ± 1 kcal/mol, barrier 59 ± 1 kcal/mol
  C=[SiH]C.COCS   energy change 52 ± 1 kcal/mol, barrier 98 ± 1 kcal/mol

Reactions of CN1C(=O)SC1=C=S
  CN=C=C=S.O=C=S   energy change 17 ± 2 kcal/mol, barrier 43 ± 2 kcal/mol
  CN=C=O.S=C=C=S   energy change 24 ± 2 kcal/mol, barrier 44 ± 2 kcal/mol
  C/N=C(\[O-])[S+]=C=C=S   energy change 56 ± 2 kcal/mol, barrier 58 ± 2 kcal/mol
  C=NC(=O)SC#CS   energy change 19 ± 1 kcal/mol, barrier 59 ± 1 kcal/mol
  C=NC(=C=S)SC=O   energy change 13 ± 1 kcal/mol, barrier 89 ± 1 kcal/mol